Addition, calculated barrier and reaction energy (electronic energies, gas phase; relative to separate molecules; closed-shell steps only)

(barrier, reaction energy; kcal/mol)
C=CC(C)CC.OC1=CCN1>>CC[C@H](C)[C@@H](C)N1CC=C1O  52.9 ± 0.8  -20.7 ± 0.8
FCC1=NC1Br.N=C(N)C=O>>N=C(N)C(O)N1C(Br)=C1CF  40.4 ± 0.8  21.0 ± 0.8
NC1=NCS1.O=C1C=CSC1>>N[C@]1([C@H]2CSCC2=O)N=CS1  38.0 ± 0.8  -13.3 ± 0.8
C/C(N)=C(/S)Br.C/C=C1/NC1F>>CC[C@]1([C@@](S)(Br)C(C)=N)N[C@@H]1F  30.0 ± 0.8  -33.5 ± 0.8
CSC(=O)NN.N/N=C(\N)CCl>>CS[C@](O)(NN)[C@@](N)(CCl)N=N  45.2 ± 0.8  20.9 ± 0.8
CC=C1COC1.O=C(F)C#CO>>CC(C(=C=O)C(=O)F)C1COC1  11.6 ± 0.8  -64.6 ± 0.8
N=C=NCN.NC(N)OCS>>N=C(NCN)C(N)(N)OCS  80.4 ± 0.8  -22.6 ± 0.8
NS/C(N)=C\O.O=C1CNC1Cl>>NS[C@H](N)[C@H](O)OC1=CN[C@H]1Cl  43.7 ± 0.8  -4.2 ± 0.8
C=C(F)C(=S)C1=NOO1.CCC#CPS>>CC=C=C(PS)C(C)(F)C(=S)C1=NOO1  32.5 ± 1.1  -23.1 ± 1.1
CS/C(N)=N\O.Clc1coc(Cl)n1>>CS/C(=N\O)NC1(Cl)N=C(Cl)CO1  49.9 ± 0.9  -8.0 ± 0.9
BCOBN.C#CC=N>>BCOB(N)C=C=CN  54.6 ± 0.6  -34.2 ± 0.6
NO[C@H]1O[C@@H]1S.O=C=NC(=O)F>>NO[C@H]1O[C@@H]1SO/C(F)=N\C=O  69.3 ± 0.9  28.8 ± 0.8
C/C(N)=C(/S)Br.C/C=C1/NC1F>>CC[C@]1([C@@](C)(N)C(=S)Br)N[C@@H]1F  19.3 ± 0.8  -32.3 ± 0.8
CC1=C(S)CC1.[O-]/C=C1\[S+]2OC12S>>C[C@]1([C@@H](O)[C-]2[S+]3O[C@]23S)CC=C1S  28.0 ± 0.9  -13.8 ± 0.9
CC#CC.CC1=C(N)OC1>>C/C=C(\C)C1(C)COC1=N  28.0 ± 0.7  -50.9 ± 0.7
C=C=C(F)CO.FC1CC(Cl)=N1>>C=C[C@](F)(CO)[C@@]1(Cl)CC(F)=N1  44.9 ± 0.9  -44.1 ± 0.8
CO[Si]1(O)C=C1.FC1=NCC1Br>>CO[Si@]1(O)C[C@@H]1N1CC(Br)=C1F  41.2 ± 0.8  -4.7 ± 0.9
C=C=CC1CS1.Oc1nnc(O)[nH]1>>C/C(=C/C1CS1)n1c(O)nnc1O  53.2 ± 1.0  -35.6 ± 0.9
N=C1C=COC1.NC1(C=O)CO1>>N[C@]1([C@@H](O)Nc2ccoc2)CO1  22.0 ± 0.8  -22.2 ± 0.8
C=N/C(S)=C\C.CC(C)=CN=S>>C=N/C(=C\C)S/[SH]=N/C=C(C)C  18.3 ± 2.2  -4.3 ± 2.2
CC(=S)CF.CNNC#CN>>C[NH+](NC#CN)C(C)([S-])CF  1.1 ± 0.8  -7.7 ± 0.8